Ring opening: 15 computed examples (gas phase, electronic energies; closed-shell steps only)

barrier, reaction energy in kcal/mol
O=N[C@@]12C[C@@H]1NO2>>[O-]/N=C1\CC=[NH+]O1  12 ± 2  -2 ± 1
NC(F)=C=C1CC1=O>>C=C([O-])C#CC(=[NH2+])F  13 ± 1  9 ± 2
NCN1OP1>>NC/N=[PH+]\[O-]  24 ± 2  -51 ± 1
C=C/C(NO)=C1/CO1>>C=C/C(=[NH+]/O)C(=C)[O-]  26 ± 2  -7 ± 1
FCC1NC=C1S>>N=C/C(S)=C/CF  28 ± 1  -20 ± 1
N[C@@]1(CO)N=C2CN[C@H]21>>N/C(CO)=N\C1=CNC1  28 ± 1  -38 ± 1
F/C(S)=N/C1(Cl)C=CN1>>N=C/C=C(Cl)\N=C(\F)S  28 ± 1  -20 ± 1
N#CC(=O)C1(Cl)CN1>>C=[NH+]/C(Cl)=C(/[O-])C#N  31 ± 1  3 ± 1
CC1=C[C@@](N)(F)[C@@H]1O>>CC(/C=C(\N)F)=C\O  34 ± 1  -3 ± 1
CCC1=CN(C)C(S)C=C1Br>>CCC(/C=N/C)=C(Br)/C=C/S  34 ± 1  16 ± 1
C=C1N=CC1(F)CS>>C=C=N/C=C(/F)CS  38 ± 1  -1 ± 1
CC1(N)CC(F)=C1F>>C=C(F)/C(F)=C(/C)N  38 ± 1  -14 ± 1
C[C@@](S)(C=O)[C@]1(SS)CN=N1>>C=N/N=C(\SS)C(C)(S)C=O  39 ± 1  -9 ± 1
C[C@@H]1[C@@H](N2C[C@H]2P)[C@@]1(C)CO>>C=[N+]([CH-]P)[C@@H]1[C@@H](C)[C@]1(C)CO  48 ± 1  16 ± 1
C/C=C1/COCN1C>>C=[N+](C)/C(=C\C)C[O-]  60 ± 1  58 ± 1